Calculated relative energies of isomers, kcal/mol (gas phase, no zero-point energy; best shapes found; machine-learned potential, ±0.6 kcal/mol)

isomer,energy
C[C@@]1(O)OC[C@H](N)O1,0.0
CC(=O)ONCCO,33.6
CC(=O)OCCNO,34.4
CC1(O)OCCNO1,38.1
C=C(O)ONCCO,61.6

---

isomer,energy
C[C@@H]1CO[C@H](C)C(=O)C1,0.0
C=C(C)CC(=O)C(C)O,7.3
CC1=C(O)CC(C)CO1,7.9
C/C=C(\O)CC(C)C=O,11.1
C=C(C)COC(C)C=O,25.4

---

isomer,energy
CCC[C@@H]1CC[C@H](O)S1,0.0
CCCC(S)CCC=O,11.1
CCC[C@@H]1C[C@@H](CO)S1,17.0
CCCC(S)C/C=C/O,19.4

---

isomer,energy
C1=CC2CC2=CSC1,0.0
C=C1CC2CC2=CS1,0.9
C1=C2C[C@]23C[C@@H](C3)S1,16.8
C=C[C@@H]1[C@H]2C[C@@]12C=S,16.9
C[C@@H]1C[C@@]12CC2=C=S,24.7
C=CCC1=C(C=S)C1,25.5
C=C1CC12C/C2=C/S,38.5
C[C@@H]1C[C@]12C=C2C=S,40.2
S=C[C@@]12C[C@H]3C[C@]31C2,40.4

---

isomer,energy
CC[C@@H]1CC[C@H](Cl)O1,0.0
CC[C@H]1OCC[C@H]1Cl,5.7
CC[C@@H]1C[C@H](Cl)CO1,6.1
CCCCC(Cl)C=O,7.2
C/C=C/CC(Cl)CO,14.2
C/C=C\CC(Cl)CO,14.9

---

isomer,energy
CCC1=CN(C)C[SiH2]O1,0.0
CN(C)/C=C1/CC[SiH2]O1,5.7
CCC1=C[NH+](C)C[SiH-]O1,42.3